[R]CC#N with pyridine ([4+2] cycloaddition): calculated barriers against R (gas phase, electronic energies; relative to separate molecules; lowest routes found; from a machine-learned potential, ±0.8 kcal/mol)

R = isopropyl: CC(C)CC#N.c1ccncc1 → CC(C)CC1=N[C@H]2C=C[C@@H]1N=C2

barrier relative to R = H, reaction energy (kcal/mol)
R = methoxycarbonyl, -2.2, 13.6
R = propynyl, -1.7, 14.4
R = oxiranyl, -1.4, 16.3
R = cyclobutyl, -0.4, 17.9
R = dimethylphosphino, -0.1, 17.8
R = H, 0.0, 18.3
R = isopropyl, 0.6, 18.1
(R = H: 43.1 kcal/mol)